Calculated reactions, lowest barriers found (gas phase, no zero-point energy; products apart; from a machine-learned potential, ±0.6 kcal/mol)

Reactant: N[C@H]1[C@@H]2NC[C@@]1(O)CO2
Product: N[C@H]1C=NC[C@@]1(O)CO
Barrier: 52 kcal/mol
Reaction energy: -4 kcal/mol


Reactant: CSC(N)(O)N(C)N
Product: CN(N)C(N)=O.CS
Barrier: 18 kcal/mol
Reaction energy: -11 kcal/mol

Reactant: CSC(N)(O)N(C)N
Product: CSC(=O)N(C)N.N
Barrier: 36 kcal/mol
Reaction energy: -10 kcal/mol

Reactant: CSC(N)(O)N(C)N
Product: CSC(=N)N(C)N.O
Barrier: 46 kcal/mol
Reaction energy: 7 kcal/mol